Retro-[2+2] cycloaddition, calculated reaction energy and barrier (gas phase, electronic energies; products apart; closed-shell steps only; from a machine-learned potential)

reaction energy, barrier in kcal/mol
- O=C1OCP2C(=O)OC2N1S → O=C1OCP=CN1S.O=C=O: -13.4 ± 0.8, 27.0 ± 0.8
- CC(C)C1NC(=S)O1 → CC(C)C=N.O=C=S: -13.0 ± 0.6, 34.3 ± 0.6
- CC(C)C1NC(=S)O1 → CC(C)C=O.N=C=S: 4.2 ± 0.6, 42.0 ± 0.6
- CN1NC(C)(N)C1=S → CC(=N)N.CN=C=S: -22.6 ± 0.6, 43.3 ± 2.1
- CC1(C)CC(=O)S1 → C=C(C)C.O=C=S: 2.2 ± 0.5, 43.8 ± 0.5
- C=N[C@@H]1SN[C@H]1OC[SiH3] → C=NC=S.N=COC[SiH3]: -4.4 ± 0.6, 44.2 ± 0.6
- CCN1COC1Cl → C=O.CC/N=C/Cl: 6.4 ± 0.5, 53.6 ± 0.5
- N#CC1(F)NCC1=O → C=C=O.N#CC(=N)F: 8.3 ± 0.6, 56.6 ± 2.1
- C/C=C\[C@@H]1C[C@@H](CO)O1 → C/C=C\C=O.C=CCO: 8.3 ± 0.4, 58.6 ± 0.4
- C=C(C)C1(OOC)C=CO1 → C#C.C=C(C)C(=O)OOC: 1.4 ± 0.4, 61.4 ± 0.4
- C=N[C@@H]1C[C@]2(F)[BH2-][NH2+]N12 → C=CN=C.FC1=N[NH2+][BH2-]1: 6.2 ± 0.6, 63.9 ± 0.6
- CC1(CN)CCN1 → C=C.CC(=N)CN: 11.1 ± 0.5, 64.6 ± 2.1